Calculated reaction energies (electronic energies, gas phase; reactants and products apart; from a machine-learned potential, ±0.5 kcal/mol)

{
  "reactant": "CC(=C=O)C(C)C.O=[O+][O-]",
  "reactions_kcal_mol": [
    {
      "product": "CC(C)C1(C)OOOC1=O",
      "reaction_energy": -76,
      "type": "[3+2] cycloaddition"
    }
  ]
}

---

{
  "reactant": "C=CCC(C)=C=O.CO",
  "reactions_kcal_mol": [
    {
      "product": "C=CC/C(C)=C(/O)OC",
      "reaction_energy": -15,
      "type": "addition"
    },
    {
      "product": "C=CCC(C)C(=O)OC",
      "reaction_energy": -43,
      "type": "addition"
    },
    {
      "product": "C=CCC(C)(C)C(=O)O",
      "reaction_energy": -54
    },
    {
      "product": "C=CCC(C)OC.[C-]#[O+]",
      "reaction_energy": -18
    }
  ]
}